Easiest reactions found, calculated (electronic energies, gas phase; reactants and products apart; closed-shell steps only; machine-learned potential)

Start: C=NC(CO)C1=CC1
→ C#N.OCC=C1CC1: activation energy 41.1 ± 0.6 kcal/mol   ΔE = -11.2 ± 0.6 kcal/mol  (loss of hydrogen cyanide)
→ C=NC=C1CC1.C=O: activation energy 41.5 ± 0.6 kcal/mol   ΔE = 4.1 ± 0.6 kcal/mol  (loss of formaldehyde)
→ C/N=C/C1=CC1.C=O: activation energy 47.5 ± 0.6 kcal/mol   ΔE = 16.3 ± 0.6 kcal/mol  (loss of formaldehyde)
→ C/N=C\C1=CC1.C=O: activation energy 49.8 ± 0.6 kcal/mol   ΔE = 18.3 ± 0.6 kcal/mol  (loss of formaldehyde)
→ C=C/C=C(/CO)N=C: activation energy 62.4 ± 0.6 kcal/mol   ΔE = -35.5 ± 0.6 kcal/mol
→ C=NC1COC12CC2: activation energy 66.1 ± 0.6 kcal/mol   ΔE = -13.3 ± 0.6 kcal/mol


Start: C=C(CC)CF
→ CCC1(F)CC1: activation energy 75.2 ± 2.0 kcal/mol   ΔE = 5.0 ± 0.4 kcal/mol
→ CC/C(C)=C\F: activation energy 75.9 ± 0.4 kcal/mol   ΔE = -2.0 ± 0.4 kcal/mol  ([1,3] hydrogen shift)
→ C[C@H]1C[C@H]1CF: activation energy 78.6 ± 2.1 kcal/mol   ΔE = 6.5 ± 0.4 kcal/mol
→ C/C=C(/C)CF: activation energy 81.0 ± 0.4 kcal/mol   ΔE = -0.9 ± 0.4 kcal/mol  ([1,3] hydrogen shift)
→ C=C.C=CCF: activation energy 83.1 ± 2.0 kcal/mol   ΔE = 28.7 ± 0.4 kcal/mol  (loss of ethylene)
→ C=C=CC.CF: activation energy 106.1 ± 0.4 kcal/mol   ΔE = 37.1 ± 0.4 kcal/mol  (loss of fluoromethane)
→ C#CCF.CC: activation energy 113.9 ± 0.4 kcal/mol   ΔE = 39.7 ± 0.4 kcal/mol  (loss of ethane)


Start: CCN(C#COC)C(=N)O
→ CCN=C=COC.N=C=O: activation energy 30.9 ± 0.7 kcal/mol   ΔE = -8.9 ± 0.7 kcal/mol  (loss of isocyanic acid)
→ CCN(C#COC)C(N)=O: activation energy 34.8 ± 0.7 kcal/mol   ΔE = -17.1 ± 0.7 kcal/mol  ([1,3] hydrogen shift)
→ CCNC#COC.N=C=O: activation energy 43.3 ± 0.7 kcal/mol   ΔE = 8.7 ± 0.7 kcal/mol  (loss of isocyanic acid)
→ CCN(C(=N)O)C(C)=C=O: activation energy 45.8 ± 2.1 kcal/mol   ΔE = -40.6 ± 0.7 kcal/mol  ([1,3] shift of a group)
→ COC1[C]N(C(=N)O)CC1: activation energy 55.4 ± 0.7 kcal/mol   ΔE = -10.2 ± 0.7 kcal/mol
→ C=C.COC#C/N=C(/N)O: activation energy 57.0 ± 0.7 kcal/mol   ΔE = 17.4 ± 0.7 kcal/mol  (loss of ethylene)
→ CCN(C#N)C#COC.O: activation energy 73.2 ± 0.7 kcal/mol   ΔE = 22.6 ± 0.7 kcal/mol  (loss of water)
→ C=C.COC#CNC(=N)O: activation energy 84.9 ± 0.7 kcal/mol   ΔE = 21.4 ± 0.7 kcal/mol  (loss of ethylene)


Start: C=C(S)NO.Cl/C(Br)=C1/CO1
→ ONC(=S)C[C@]1([C@@H](Cl)Br)CO1: activation energy 25.5 ± 0.8 kcal/mol   ΔE = -57.7 ± 0.8 kcal/mol  (addition)
→ ONC(=S)C[C@](Cl)(Br)[C@H]1CO1: activation energy 27.4 ± 0.8 kcal/mol   ΔE = -54.4 ± 0.8 kcal/mol  (addition)